Computed reactions and their energies (gas phase, electronic energies; products apart; ±0.6 kcal/mol)

product, reaction energy (kcal/mol)

BNC(Cl)(Br)COCOC
COCOC/C(Br)=[NH+]/[BH2-]Cl	-6.0
BN/C(Br)=C\OCOC.Cl	19.5
BN[C@@H](Br)[C@@H](Cl)OCOC	-5.8
BNC(C)(Cl)Br.COC=O	-14.4

* * *

CON(C)C#CNN
C=O.CN=C=CNN	-34.0

* * *

CC1=C=NC(=S)CC1C
C=CC.CC#CN=C=S	7.7
C=C1C2=N[C@@]2(S)C[C@H]1C	11.5
CC1=C(C)C2=NC2(S)C1	9.7
CC1=C=NC(S)=CC1C	6.7